Calculated reactions, lowest barriers found (electronic energies, gas phase; products apart, ions in contact; from a machine-learned potential)

From CCCC(Cl)(NC)NO
* CCC/C(NC)=[NH+]/O.[Cl-], activation energy 14 ± 1 kcal/mol   energy change -8 ± 1 kcal/mol  (dissociation)
* CCCNC(O)(Cl)NC, activation energy 79 ± 1 kcal/mol   energy change -33 ± 1 kcal/mol

From F[C@]1([C@H]2OCS2)NO1
* C=O.FC1(C=S)NO1, activation energy 37 ± 1 kcal/mol   energy change +12 ± 1 kcal/mol  (retro-[2+2] cycloaddition)
* O=C(F)NC1OCS1, activation energy 39 ± 2 kcal/mol   energy change -73 ± 1 kcal/mol
* C=S.O=CC1(F)NO1, activation energy 48 ± 1 kcal/mol   energy change +12 ± 1 kcal/mol  (retro-[2+2] cycloaddition)
* C1O/C(=C2/NO2)S1.F, activation energy 82 ± 1 kcal/mol   energy change +34 ± 1 kcal/mol  (loss of hydrogen fluoride)

From CC(=C=NCl)[C@H]1C[C@@H]1S
* C/C(C#N)=C/CC=[SH+].[Cl-], activation energy 15 ± 2 kcal/mol   energy change -8 ± 1 kcal/mol  (loss of chloride)
* C/C(C#N)=C/CC(S)Cl, activation energy 15 ± 2 kcal/mol   energy change -57 ± 1 kcal/mol